Isomers by computed energy, kcal/mol (gas phase, electronic energies; best shapes found; machine-learned potential, ±0.8 kcal/mol)

| isomer | energy |
|---|---|
| Nc1c[nH]c(CBr)c(N)c1=O | 0 |
| CC1=NC=C(N)C(=O)C1(N)Br | 15 |
| C=C1NC=C(N)C(=O)C1(N)Br | 20 |
| C=C1N=CC(N)=C(O)C1(N)Br | 30 |
| N[C@@]1(Br)C(=O)[C@]2(N)[CH-][NH+]=C1C2 | 83 |